Dissociation: 7 computed examples (gas phase, no zero-point energy; products in contact; closed-shell steps only)

(barrier, reaction energy; kcal/mol)
CC(=O)[C@]12CN1[C@](N)(Cl)N2>>CC(=O)C12CN1C(N)=[NH+]2.[Cl-]  15.7 ± 0.7  0.2 ± 0.7
C=NC(C)(C=O)SC(N)N>>C=NC(C)([S-])C=O.NC=[NH2+]  24.3 ± 0.7  9.1 ± 0.7
C=C(ON)C(=S)OC>>C=C=C([S-])OC.[NH2+]=O  63.5 ± 2.1  62.1 ± 2.1
CC(=C=C=N)OC(O)=C=O>>CC#CC#[NH+].O=C=C([O-])O  35.9 ± 2.1  23.1 ± 2.1
NC(CCCl)C(=S)N=S>>S=C=N[S-].[NH2+]=CCCCl  11.7 ± 2.1  -5.9 ± 2.1
CC1=C(O)C1(O)Cl>>CC1=C(O)C1=[OH+].[Cl-]  11.1 ± 0.5  -14.4 ± 0.5
C/C(Cl)=N/C(C)ON>>CC=[N+]=C(C)Cl.N[O-]  55.2 ± 2.1  53.9 ± 2.1